Computed reactant, transition state and product (gas phase, electronic energies; machine-learned potential, ±3 kJ/mol)

C[O-].c1csc(C2CO2)c1 → CO.c1csc([C-]2CO2)c1 (hydrogen transfer between molecules)

Start (Å)
C 1.1 0.4 -2.3
O -0.3 0.5 -2.8
C -0.0 0.6 -1.3
C -0.5 -0.5 -0.5
C -1.1 -1.6 -0.9
C -1.4 -2.5 0.2
C -1.1 -1.9 1.4
S -0.3 -0.4 1.2
H 1.5 -0.6 -2.3
H 1.7 1.2 -2.6
H -0.1 1.6 -1.0
H -1.3 -1.8 -2.0
H -1.9 -3.4 0.0
H -1.2 -2.4 2.3
C 1.0 2.2 2.2
O 0.7 1.8 0.9
H 0.6 1.4 2.9
H 2.1 2.3 2.4
H 0.5 3.1 2.5

Saddle point (Å), 40 kJ/mol above the start
C 1.2 0.4 -1.5
O -0.1 0.4 -2.2
C -0.0 0.5 -0.7
C -0.5 -0.8 -0.1
C -0.9 -1.9 -0.7
C -1.3 -3.0 0.2
C -1.0 -2.6 1.5
S -0.5 -1.0 1.6
H 1.8 -0.5 -1.6
H 1.8 1.3 -1.7
H -0.3 1.8 -0.2
H -1.0 -2.0 -1.8
H -1.6 -3.9 -0.0
H -1.2 -3.1 2.4
C 0.8 3.0 1.1
O -0.4 2.9 0.3
H 0.5 3.3 2.1
H 1.3 2.0 1.2
H 1.5 3.6 0.7

Product (Å), 34 kJ/mol from the start
C 1.4 0.4 -1.5
O 0.2 0.2 -2.2
C 0.1 0.4 -0.8
C -0.3 -0.9 -0.2
C -0.9 -2.0 -0.7
C -1.2 -3.0 0.2
C -0.9 -2.7 1.5
S -0.2 -1.1 1.5
H 2.0 -0.5 -1.4
H 1.9 1.3 -1.6
H -0.4 2.0 -0.2
H -1.1 -2.0 -1.8
H -1.7 -4.0 -0.0
H -1.0 -3.3 2.4
C 0.5 3.1 1.1
O -0.6 2.9 0.2
H 0.1 3.5 2.0
H 1.0 2.1 1.3
H 1.2 3.8 0.7

Bond lengths, start to saddle to product (Å; atoms in order): C3-H11 1.08, 1.41, 1.75; H11-O16 2.05, 1.19, 1.03


C=[O+]CCN → C1C[NH2+]1.C=O (loss of formaldehyde)

Start (Å)
C -0.8 -1.2 2.0
O -0.1 -1.2 1.0
C 0.5 0.0 0.4
C -0.0 0.1 -1.0
N 0.6 1.3 -1.6
H -1.1 -0.2 2.4
H -1.2 -2.1 2.4
H 1.6 -0.1 0.4
H 0.2 0.9 1.0
H -1.1 0.2 -1.0
H 0.2 -0.8 -1.6
H -0.1 1.9 -2.0
H 1.3 1.1 -2.2

Saddle point (Å), 30 kJ/mol above the start
C -0.7 -1.2 2.2
O -0.2 -1.3 1.1
C 0.4 0.1 0.1
C -0.1 -0.0 -1.2
N 0.6 1.2 -1.5
H -0.8 -0.2 2.7
H -1.0 -2.1 2.8
H 1.4 -0.1 0.3
H -0.0 0.9 0.7
H -1.2 0.1 -1.3
H 0.2 -0.9 -1.8
H 0.0 2.0 -1.7
H 1.4 1.2 -2.1

Product (Å), -48 kJ/mol from the start
C -1.0 -1.0 3.0
O -0.6 -0.7 1.9
C 0.6 0.4 -0.4
C -0.1 -0.2 -1.6
N 0.7 1.0 -1.8
H -1.2 -0.3 3.7
H -1.1 -2.1 3.2
H 1.5 -0.1 -0.1
H 0.1 1.0 0.3
H -1.2 -0.0 -1.7
H 0.3 -1.1 -2.1
H 0.2 1.9 -1.9
H 1.6 0.9 -2.3

Changing bonds at start, saddle and product (Å; atoms numbered as listed): O2-C3 1.51, 1.88, 2.79; C3-N5 2.33, 1.97, 1.50


C=C[O-].N#Cc1ccc(C2CO2)cc1 → C=COCC([O-])c1ccc(C#N)cc1

Start (Å)
C 2.7 1.3 1.1
O 1.7 1.8 2.1
C 1.2 1.3 0.9
C 0.5 0.1 0.9
C 0.6 -0.8 2.0
C -0.1 -2.0 2.1
C -1.0 -2.3 1.0
C -1.7 -3.6 1.0
N -2.3 -4.6 1.1
C -1.1 -1.5 -0.1
C -0.4 -0.3 -0.2
H 3.1 0.4 1.4
H 3.3 2.1 0.6
H 0.8 2.1 0.2
H 1.2 -0.5 2.9
H -0.1 -2.7 2.9
H -1.7 -1.8 -1.0
H -0.5 0.4 -1.0
C -1.7 1.5 -3.0
C -0.4 1.9 -2.9
O 0.3 2.2 -1.8
H -2.1 1.3 -3.9
H -2.4 1.6 -2.1
H 0.2 1.8 -3.8

Saddle point (Å), 57 kJ/mol above the start
C 1.6 1.6 0.3
O 1.0 1.8 2.0
C 0.3 1.4 0.9
C -0.2 -0.0 0.9
C -0.1 -0.8 2.1
C -0.6 -2.1 2.1
C -1.2 -2.6 0.9
C -1.7 -4.0 0.9
N -2.1 -5.0 0.9
C -1.3 -1.9 -0.3
C -0.8 -0.6 -0.3
H 2.4 0.8 0.5
H 1.9 2.6 0.0
H -0.4 2.1 0.5
H 0.3 -0.3 2.9
H -0.6 -2.7 3.0
H -1.7 -2.3 -1.2
H -0.8 0.0 -1.2
C 0.1 2.5 -2.4
C 1.1 1.5 -2.5
O 1.8 0.9 -1.6
H -0.3 2.8 -3.3
H -0.2 2.9 -1.5
H 1.3 1.2 -3.5

Product (Å), -35 kJ/mol from the start
C 1.5 1.4 -0.1
O 0.4 1.8 1.9
C 0.2 1.3 0.7
C -0.3 -0.2 0.7
C -0.2 -0.9 1.9
C -0.5 -2.2 2.0
C -1.0 -2.9 0.9
C -1.5 -4.3 1.0
N -1.8 -5.4 1.0
C -1.2 -2.2 -0.3
C -0.8 -0.9 -0.4
H 2.2 0.7 0.3
H 1.9 2.4 0.0
H -0.6 1.8 0.1
H 0.2 -0.3 2.8
H -0.4 -2.8 2.9
H -1.6 -2.7 -1.2
H -0.9 -0.3 -1.3
C 0.5 3.3 -2.0
C 0.9 2.0 -2.3
O 1.4 1.1 -1.5
H 0.2 3.9 -2.8
H 0.4 3.6 -1.0
H 1.0 1.7 -3.4

Changing bonds at start, saddle and product (Å; atoms numbered as listed): C1-O2 1.43, 1.83, 2.34; C1-O21 3.91, 2.02, 1.45